Substituent effects on [R]C=CN(C)C with vinyl alcohol (addition), computed (gas phase, electronic energies; relative to separate molecules; lowest routes found; from a machine-learned potential, ±0.7 kcal/mol)

R = difluoromethyl: C=CO.CN(C)/C=C/C(F)F → CN(C)C(CC=O)CC(F)F

barrier, kcal/mol
C=CN(C)C.C=CO → CC(CC=O)N(C)C: 17.9
C=CO.CN(C)/C=C/C(F)(F)F → CN(C)C(CC=O)CC(F)(F)F: 20.4
C=CO.CN(C)/C=C/F → CN(C)C(CF)CC=O: 21.3
C=CO.CN(C)/C=C/S → CN(C)C(CS)CC=O: 21.7
C=CO.CS/C=C/N(C)C → CSCC(CC=O)N(C)C: 22.0
C=CO.CN(C)/C=C/C(F)F → CN(C)C(CC=O)CC(F)F: 22.4
C=CO.COC(=O)/C=C/N(C)C → COC(=O)CC(CC=O)N(C)C: 23.0